Isomers, calculated energies in kcal/mol (gas phase, no zero-point energy; best shapes found; ±0.6 kcal/mol)

isomer,energy
C[C@H]1CSC[C@@H]1CF,0.0
C=C(CF)C(C)CS,18.9
C[C@]1(CF)C[C@H]1CS,24.0

isomer,energy
CC1CC2=C1[SiH2]NCS2,0.0
C=C(C)C(=C=S)[SiH2]NC,7.1
CN[SiH2]C1=C(C)CC1=S,11.5
CN[SiH2]C1=C(C)C=C1S,48.6
CN/[SiH]=C1/[C@@]2(S)C[C@@]12C,64.2

isomer,energy
C=C=NC1=NC(=C)C(C)CO1,0.0
C=C=NC(=O)/N=C\CCC=C,6.9
C=C=NC1=N[C@H]2CC[C@H]2CO1,9.1
C=C=N/C=N/[C@H]1CC[C@H]1C=O,22.1

isomer,energy
CC(=O)C(F)(P)C#N,0.0
C/C(OP)=C(\F)C#N,4.0
C[C@]1(O)P[C@@]1(F)C#N,10.7
C=C(O)C(F)(P)C#N,10.9